Isomers, calculated energies in kcal/mol (electronic energies, gas phase; best shapes found; machine-learned potential, ±0.6 kcal/mol)

isomer,energy
C=C(/C=C1\CC(OC)=N1)CC,0
C=C(C#CCC(=N)OC)CC,2
C=C=C=C(CC)CC(=N)OC,12

isomer,energy
C=C/N=C(/[SiH3])C#CC#CC,0
C=C/N=C(\[SiH3])C#CC#CC,3
CC#CC#CC1([SiH3])CC=N1,8
CC=C=C=C1[SiH2]C12CC=N2,23

isomer,energy
CCC(P)C(=N)OCCl,0
CC[C@H]1CO[C@]1(Cl)NP,7
C/C=C/C(NP)OCCl,10
CC/C=C(\NP)OCCl,10
CCC/C(=[NH+]/[PH-])OCCl,26

isomer,energy
COC1=NC(Br)OC1,0
CO/C(C=O)=N/CBr,13
COC1(/N=C/Br)CO1,35

isomer,energy
CN(O)/C([O-])=C(\Br)C=C=[NH2+],0
CN(O)C(O)(Br)C#CC=N,5
CN(O)/C(O)=C(\Br)C#CN,6
NC=C=C(Br)C1(O)CN1O,14

isomer,energy
O=c1occc(O)c1F,0
O=C1C=COC(=O)C1F,6
O=c1ccoc(O)c1F,9
O=C/C=C1/OC(=O)C1F,25
O=C=C(F)C(=O)/C=C\O,28
O=C=C(F)C(=O)CC=O,33
O=C1OC=C=C(O)C1F,54
O=C=CC1OC(=CF)O1,58

isomer,energy
C=C=C(C)C(=O)C(=C=S)PCl,0
C=C=C(C)C1(C(Cl)=C=S)OP1,42
C=C=C(C)C1(C#CSCl)OP1,55

isomer,energy
C[C@H]1[C@H]2C[C@H](Cl)[C@@H]1C[C@@H]2C,0
CC[C@H]1CC(Cl)=CC[C@@H]1C,6
C=CC(Cl)C/C(=C/C)CC,29
C=C[C@@H](CC)C[C@@H](Cl)C=C,32

isomer,energy
CC1=C(C)C(=O)C(S)C1,0
CC1=C(C)C(O)C(=S)C1,16
C[C@H]1CC(=S)[C@@H]2O[C@]12C,27
C/C=C(/C)CC(=S)C=O,30
C/C(C=O)=C(\C)CC=S,30
C=C1C[C@]2(S)[C@@H](O)[C@]12C,53

isomer,energy
CC(S)C(=O)NS,0
CC(S)/C(O)=N\S,10
C/C(S)=C(\O)NS,18
C[C@H]1S[C@]1(O)NS,19